Easiest reactions found, calculated (electronic energies, gas phase; products apart; closed-shell steps only; machine-learned potential)

product, barrier, reaction energy (kcal/mol)

Start: CC=C=C=C(C)/C=C(\C)N
CC=C=C=C(C)CC(C)=N	60 ± 1	0 ± 1  ([1,3] hydrogen shift)
C=CC#CC(C)/C=C(\C)N	67 ± 1	-1 ± 1  ([1,5] hydrogen shift)
C=CC#C[C@]1(C)C[C@]1(C)N	83 ± 1	7 ± 1


Start: S=C=C=C1C2=CCC1O2
S=C=C=C1[C@H]2[C]O[C@@H]1C2	4 ± 1	-25 ± 1  ([1,2] shift of a group)


Start: C[C@H]1SCN2C[C@@]1(N)ON2
C=[N+]([NH-])CSC(C)C(N)=O	13 ± 1	-15 ± 1
CC1SCN(NO)CC1=N	57 ± 1	11 ± 1
C=NC[C@@]1(N)ONS[C@@H]1C	64 ± 2	5 ± 1
CC1SCN(NO)C=C1N	69 ± 1	13 ± 1


Start: CCCC(Br)C(C)(C)Cl
C=C(C)C(Br)CCC.Cl	50 ± 1	20 ± 1  (loss of hydrogen chloride)
Br.CC/C=C/C(C)(C)Cl	52 ± 1	21 ± 1  (loss of hydrogen bromide)
CCCC(Br)=C(C)C.Cl	55 ± 1	20 ± 1  (loss of hydrogen chloride)


Start: C=C[Si](C)(C)CC(C)C
C=C.C=[Si](C)CC(C)C	91 ± 1	53 ± 1  (loss of ethylene)
CC1C(C)(C)C[Si]1(C)C	94 ± 1	-1 ± 1
CC1CCC[Si](C)(C)C1	94 ± 1	-20 ± 1
C[C@H]1C[C@@H](C)[Si](C)(C)C1	95 ± 1	-16 ± 1
C.C=C/[Si](C)=C/C(C)C	95 ± 1	50 ± 1  (loss of methane)
C.C=C/[Si](C)=C\C(C)C	95 ± 1	48 ± 1  (loss of methane)
C=C[Si](C)(C)C(C)(C)C	123 ± 2	1 ± 1


Start: CNC(C)/C(C)=C(/Cl)OSC
C=S.CN[C@H](C)[C@H](C)C(=O)Cl	26 ± 1	-8 ± 1
C/C(=C(\Cl)O[S-])C(C)[NH+](C)C	72 ± 1	14 ± 1  ([1,6] shift of a group)